Easiest reactions found, calculated (gas phase, no zero-point energy; products apart; closed-shell steps only; from a machine-learned potential)

reaction, barrier, reaction energy (kJ/mol)
BC(=C=O)C(C)O >> BC#CO.CC=O  210 ± 2  +210 ± 2
BC(=C=O)C(C)O >> BC=C=O.CC=O  289 ± 2  +55 ± 2
BC(=C=O)C(C)O >> BC(=C=O)C=C.O  293 ± 2  +57 ± 2
BC(=C=O)C(C)O >> B[C@H]1C(=O)O[C@@H]1C  299 ± 2  +5 ± 2
BC(=C=O)C(C)O >> B/C(=C\O)C(C)=O  299 ± 2  -4 ± 2
BC(=C=O)C(C)O >> BC1=C(O)OC1C  302 ± 3  +59 ± 2
BC(=C=O)C(C)O >> B[C@H]1C(=O)O[C@H]1C  303 ± 2  +6 ± 2
BC(=C=O)C(C)O >> BC(=C=O)C=O.C  367 ± 2  +41 ± 2
C#CC/C(F)=N\CO >> C#C/C=C(\F)N=C.O  239 ± 2  +56 ± 2
COC(=C=C=O)C1(F)CN1C >> C=NC/C(F)=C(\C=C=O)OC  142 ± 3  -79 ± 3
COC(=C=C=O)C1(F)CN1C >> C/N=C(/F)CC(=O)C#COC  190 ± 3  -53 ± 3
COC(=C=C=O)C1(F)CN1C >> C=O.CN1CC1(F)C#CC=O  229 ± 3  +88 ± 3
COC(=C=C=O)C1(F)CN1C >> COC(=C=C=O)C1=CN1C.F  264 ± 3  +175 ± 3
COC(=C=C=O)C1(F)CN1C >> COC(=C=C=O)C1(F)[CH-][NH+]1C  275 ± 3  +169 ± 3
OC[SiH2]OC1(F)CP1O >> C=C(O[SiH2]CO)P=O.F  157 ± 3  +22 ± 3
OC[SiH2]OC1(F)CP1O >> CC1(F)O[SiH2]COP1O  171 ± 3  -175 ± 3
OC[SiH2]OC1(F)CP1O >> C=C(F)P=O.OC[SiH2]O  183 ± 3  +52 ± 3
OC[SiH2]OC1(F)CP1O >> CC(F)(O[SiH2]CO)P=O  265 ± 3  -26 ± 3
OC[SiH2]OC1(F)CP1O >> O.OC[SiH2]OC1(F)C=P1  266 ± 3  +164 ± 3
OC[SiH2]OC1(F)CP1O >> OC[SiH2]O.OP1C=C1F  324 ± 3  +115 ± 3
C=CC1N=C(O)N(O)SS1 >> C=CC1NC(=O)N(O)SS1  132 ± 3  -59 ± 3
C=C[C@H]1C[C@@H](C)C1=C >> C#CC(C)C/C=C\C  267 ± 1  +36 ± 1